Calculated reactions, lowest barriers found (gas phase, electronic energies; products apart; closed-shell steps only)

reaction, barrier, reaction energy (kcal/mol)
COCC1NC(=O)NC1=O>>COCC1N=C(O)NC1=O,58.2 ± 0.7,16.7 ± 0.7
COCC1NC(=O)NC1=O>>COCC(N=C=O)C(N)=O,82.0 ± 0.7,15.2 ± 0.7
COCC1NC(=O)NC1=O>>COCC(N)C(=O)N=C=O,87.6 ± 0.7,25.9 ± 0.7
COCC1NC(=O)NC1=O>>COCC(N=C=O)C(=N)O,88.9 ± 0.7,27.8 ± 0.7
COCC1NC(=O)NC1=O>>CO/C=C/C(=O)NC(N)=O,89.5 ± 0.7,14.5 ± 0.7
COCC1NC(=O)NC1=O>>COCC(=C=O)NC(N)=O,90.7 ± 0.7,36.2 ± 0.7
CC(C)(C)C1NC(=O)NC1=O>>CC(C)(C)C1NC(O)=NC1=O,54.9 ± 0.8,18.1 ± 0.8
CC(C)(C)C1NC(=O)NC1=O>>CC(C)(C)C1NC(=O)N=C1O,55.8 ± 0.8,16.3 ± 0.8
CC(C)(C)C1NC(=O)NC1=O>>C=C(C)C.O=c1[nH]cc(O)[nH]1,65.8 ± 0.8,49.7 ± 0.8
CC(C)(C)C1NC(=O)NC1=O>>CC(C)(C)C(N=C=O)C(N)=O,83.4 ± 0.8,17.3 ± 0.8
CC(C)(C)C1NC(=O)NC1=O>>CC(C)(C)C(N)C(=O)N=C=O,87.7 ± 0.8,28.2 ± 0.8
CC(C)(C)C1NC(=O)NC1=O>>CC(C)C.O=C1C=NC(=O)N1,100.8 ± 0.8,36.9 ± 0.8
CC(C)(C)C1NC(=O)NC1=O>>CC(C)(C)C=N.O=C=NC=O,106.6 ± 2.2,52.4 ± 0.8
CC(C)(C)C1NC(=O)NC1=O>>CC(C)(C)C(=N)C(=O)NC=O,109.8 ± 0.8,31.6 ± 0.8
O=C1NC(=O)C(C(F)F)N1>>O=C1N=C(O)NC1C(F)F,54.8 ± 0.7,17.1 ± 0.7
O=C1NC(=O)C(C(F)F)N1>>O=C1NC(O)=NC1C(F)F,57.0 ± 0.7,16.2 ± 0.7
O=C1NC(=O)C(C(F)F)N1>>O=C1N=C(O)C(C(F)F)N1,58.5 ± 0.7,16.9 ± 0.7
O=C1NC(=O)C(C(F)F)N1>>F.O=C1NC(=O)/C(=C/F)N1,70.0 ± 0.7,16.8 ± 0.7
O=C1NC(=O)C(C(F)F)N1>>NC(=O)C(N=C=O)C(F)F,80.2 ± 0.7,15.3 ± 0.7
O=C1NC(=O)C(C(F)F)N1>>O=c1[nH]c(O)c(C(F)F)[nH]1,80.4 ± 0.7,21.2 ± 0.7
O=C1NC(=O)C(C(F)F)N1>>NC(C(=O)N=C=O)C(F)F,92.7 ± 0.7,27.3 ± 0.7
N#CC1NC(=O)NC1=O>>N#CC1NC(O)=NC1=O,55.0 ± 0.7,16.6 ± 0.6
N#CC1NC(=O)NC1=O>>N#CC1NC(=O)N=C1O,58.5 ± 0.6,15.6 ± 0.6
N#CC1NC(=O)NC1=O>>N#Cc1[nH]c(=O)[nH]c1O,73.4 ± 0.6,12.9 ± 0.6
N#CC1NC(=O)NC1=O>>O=C1C=NC(=O)N1.[C-]#[NH+],74.4 ± 0.6,46.1 ± 0.6
N#CC1NC(=O)NC1=O>>N#CC(N=C=O)C(N)=O,81.9 ± 0.6,14.7 ± 0.6
N#CC1NC(=O)NC1=O>>N=C1C2C(=O)NC(=O)N12,88.6 ± 0.6,39.5 ± 0.6
N#CC1NC(=O)NC1=O>>N#CC(N)C(=O)N=C=O,89.0 ± 0.6,23.6 ± 0.6
N#CC1NC(=O)NC1=O>>N#CCNC(=O)N=C=O,97.6 ± 0.6,10.8 ± 0.6
O=C1NC(=O)C(Oc2ccccc2)N1>>O=C1C=NC(=O)N1.Oc1ccccc1,58.8 ± 1.0,24.0 ± 1.0
O=C1NC(=O)C(Oc2ccccc2)N1>>NC(=O)C(N=C=O)Oc1ccccc1,83.2 ± 1.0,16.3 ± 1.0
O=C1NC(=O)C(Oc2ccccc2)N1>>O=C1N=C2O[C@H]3C=CC=C[C@@H]3O[C@H]2N1,90.4 ± 1.0,48.7 ± 1.0
O=C1NC(=O)C(Oc2ccccc2)N1>>NC(=O)NC(=C=O)Oc1ccccc1,93.0 ± 1.0,41.9 ± 1.0
CC(C)C1NC(=O)NC1=O>>CC(C)C1NC(O)=NC1=O,54.9 ± 0.7,18.1 ± 0.7
CC(C)C1NC(=O)NC1=O>>CC(C)C1N=C(O)NC1=O,56.0 ± 0.7,16.0 ± 0.7
CC(C)C1NC(=O)NC1=O>>CC(C)c1[nH]c(=O)[nH]c1O,81.7 ± 0.7,24.4 ± 0.7
CC(C)C1NC(=O)NC1=O>>CC(C)C(N=C=O)C(N)=O,82.8 ± 0.7,15.9 ± 0.7
CC(C)C1NC(=O)NC1=O>>CC(C)C(N)C(=O)N=C=O,88.3 ± 0.7,27.6 ± 0.7
CC(C)C1NC(=O)NC1=O>>CCC.O=C1C=NC(=O)N1,101.6 ± 0.7,36.8 ± 0.7
CC(C)C1NC(=O)NC1=O>>CC(C)C=N.O=C=NC=O,106.7 ± 2.1,52.9 ± 0.7
CC(C)C1NC(=O)NC1=O>>CC(C)/C=N\C(=O)NC=O,116.0 ± 0.7,31.1 ± 0.7